Calculated start, saddle point and product (electronic energies, gas phase; from a machine-learned potential, ±0.02 eV)

CC(=O)C(N)C#N → CC(=O)C=N.[C-]#[NH+]

Start (Å)
C -1.108 -0.832 -0.938
C 0.223 -0.153 -1.077
O 0.861 -0.128 -2.099
C 0.784 0.534 0.184
N -0.241 1.341 0.831
C 1.359 -0.506 1.061
N 1.744 -1.337 1.768
H -1.342 -1.357 -1.858
H -1.877 -0.087 -0.733
H -1.085 -1.534 -0.104
H 1.589 1.182 -0.158
H 0.185 1.961 1.507
H -0.891 0.755 1.340

Saddle point (Å), 2.56 eV above the start
C -1.269 -0.755 -1.095
C -0.001 0.014 -1.292
O 0.537 0.216 -2.352
C 0.672 0.582 -0.067
N 0.009 1.037 0.932
C 1.777 -1.023 1.588
N 1.914 -0.199 2.417
H -1.569 -1.195 -2.040
H -2.067 -0.095 -0.745
H -1.112 -1.527 -0.342
H 1.745 0.689 -0.070
H 0.554 1.172 1.792
H -0.991 0.924 0.996

Product (Å), 1.23 eV from the start
C -1.773 0.023 -1.403
C -0.290 0.158 -1.602
O 0.221 0.327 -2.686
C 0.613 0.083 -0.398
N 0.241 -0.121 0.800
C 3.046 -0.209 3.711
N 2.200 -0.200 2.906
H -2.263 0.100 -2.368
H -2.144 0.809 -0.743
H -2.015 -0.938 -0.949
H 1.670 0.214 -0.616
H 1.465 -0.186 2.197
H -0.769 -0.229 0.873

Bond lengths, start to saddle to product (Å; atoms in order): C4-C6 1.48, 2.56, 4.79; N5-H12 1.01, 1.03, 1.86; N7-H12 3.66, 2.03, 1.02